Calculated reactions, lowest barriers found (gas phase, electronic energies; reactants and products apart; closed-shell steps only)

FCOC[SiH3].N=C=C=CCN

| product | barrier (kJ/mol) | reaction energy (kJ/mol) |
|---|---|---|
| NCCC#CN[SiH2]COCF | 175 ± 3 | -192 ± 3 |

C=C[C@@H](OC)[C@H](N)F

| product | barrier (kJ/mol) | reaction energy (kJ/mol) |
|---|---|---|
| C=CC(C=N)OC.F | 183 ± 2 | 75 ± 2 |
| C/C=C/C(N)F.C=O | 222 ± 2 | 38 ± 2 |
| C/C=C/OC.N=CF | 247 ± 2 | 71 ± 2 |
| C/C=C\OC.N=CF | 250 ± 2 | 76 ± 2 |
| C=C/C(=C\F)OC.N | 324 ± 2 | 91 ± 2 |
| C=C[C@H](N)[C@H](F)OC | 416 ± 2 | 0 ± 2 |

C[C@@H]1O[C@@]2([SiH3])C[C@@H]12

| product | barrier (kJ/mol) | reaction energy (kJ/mol) |
|---|---|---|
| C/C=C/CC(=O)[SiH3] | 158 ± 9 | -104 ± 2 |
| C=C=CC(C)O[SiH3] | 220 ± 2 | -123 ± 2 |
| CC=O.[SiH3]C1=CC1 | 260 ± 9 | 94 ± 2 |
| C[C@H](O)[C@@H]1CC1=[SiH2] | 269 ± 2 | 41 ± 2 |

C=CCNC

| product | barrier (kJ/mol) | reaction energy (kJ/mol) |
|---|---|---|
| C=CC.C=N | 234 ± 2 | 59 ± 1 |
| C=[C-]C[NH2+]C | 289 ± 1 | 281 ± 1 |
| CC1CN1C | 311 ± 1 | 25 ± 1 |
| C/C=C/NC | 315 ± 2 | -23 ± 1 |
| C1CCNC1 | 396 ± 2 | -71 ± 1 |

CN1CC1[SiH3]

| product | barrier (kJ/mol) | reaction energy (kJ/mol) |
|---|---|---|
| C=[N+](C)[CH-][SiH3] | 178 ± 2 | 59 ± 1 |
| C=NCC[SiH3] | 272 ± 9 | -64 ± 1 |
| CN(C)[C][SiH3] | 303 ± 2 | 103 ± 1 |
| C1=NC1.C[SiH3] | 329 ± 2 | 95 ± 2 |

FCC(F)CBr.NC=C=CSN

| product | barrier (kJ/mol) | reaction energy (kJ/mol) |
|---|---|---|
| N/C=C(/C[C@@H](F)CF)[C@H](Br)SN | 236 ± 4 | -167 ± 4 |

CC1=C(NS)C1.OC1NC1(O)O

| product | barrier (kJ/mol) | reaction energy (kJ/mol) |
|---|---|---|
| C[C@@H]1C[C@@]1(NS)[C@@H](O)NC(=O)O | 97 ± 4 | -396 ± 4 |
| CC1C/C1=[NH+]\[S-].OC1NC1(O)O | 103 ± 4 | -33 ± 4 |

CC1(CCO)CCS1

| product | barrier (kJ/mol) | reaction energy (kJ/mol) |
|---|---|---|
| C/C(=C\CO)CCS | 227 ± 9 | 19 ± 2 |
| C=C(CCO)CCS | 228 ± 9 | 21 ± 2 |
| C=C(C)CCO.C=S | 234 ± 9 | 125 ± 2 |
| C/C(=C/CO)CCS | 239 ± 9 | 19 ± 2 |
| C=C.CC(=S)CCO | 260 ± 9 | 98 ± 2 |
| CC1(S)CCOCC1 | 267 ± 2 | -40 ± 2 |
| C=CC1(C)CCS1.O | 301 ± 2 | 53 ± 2 |
| C=O.CC1(C)CCS1 | 391 ± 2 | 78 ± 2 |